[3,3] sigmatropic shift: 6 computed examples (gas phase, electronic energies; closed-shell steps only; from a machine-learned potential)

(barrier, reaction energy; eV)
C=COPC(=C)C(=C)C>>C=C(C)C(=P)CCC=O  1.32 ± 0.03  -0.18 ± 0.03
C=C[C@@H]1CC(=C)C[C@H](N)C1>>C=C1CC/C=C\CC(N)C1  1.82 ± 0.03  0.19 ± 0.03
C=C1[C@@H](F)CC=N[C@@H]1CBr>>C=CN1C/C(=C/F)C1CBr  3.30 ± 0.03  1.42 ± 0.03
CC(=O)NOC(=O)C#N>>CC(=N)OOC(=O)C#N  2.80 ± 0.09  1.49 ± 0.03
C#CC1(NC)CCC(=C)O1>>CNC1=C=CCC(=O)CC1  1.38 ± 0.03  -0.48 ± 0.03
C=C1SCC=CC1(Cl)NC>>C=C[C@@H]1CC(=S)[C@@]1(Cl)NC  2.19 ± 0.03  0.63 ± 0.03